Calculated reactions, lowest barriers found (gas phase, no zero-point energy; products apart; from a machine-learned potential, ±3 kJ/mol)

From C/C=C(\CC)C(C)NC

| product | reaction energy (kJ/mol) | barrier (kJ/mol) | kind |
|---|---|---|---|
| C=N.CC=C(CC)CC | +73 | 229 |  |